[4+2] cycloaddition, calculated barrier (electronic energies, gas phase; relative to separate molecules; closed-shell steps only; from a machine-learned potential)

barrier in kcal/mol
- C=C(F)N=S.C=C1SSC23OP12=C3F → FC1=NSCC2(C1)SSC13OP21=C3F: 1.2 ± 2.2
- C=CC(=N)CS.CNc1ncoc1Br → CNC1=N[C@H]2O[C@]1(Br)C[C@H]2C(=N)CS: 11.3 ± 1.0
- C=C(CO)N=O.C=CC(O)=C=O → O=NC1(CO)CC=C(O)C(=O)C1: 14.2 ± 0.9
- C=CC(=O)N=C.OCC1=CNC1 → C=NC1=CC[C@]2(CO)CN[C@@H]2O1: 16.7 ± 0.8
- BC(=C)/C=C/C.SC1=C(Cl)CC1 → BC1=C[C@H](C)[C@@]2(S)CC[C@@]2(Cl)C1: 18.9 ± 0.8
- CC1=CC1=S.NC=C=CN → CC1=C2S/C(=C\N)[C@H](N)[C@H]12: 19.8 ± 0.7
- N=NC1=NC1=O.O=C1C=CC1 → O=C1C[C@H]2[C@@H]1NN=C1C(=O)N12: 21.3 ± 0.8
- C=C(C#N)CO.O=C(F)/N=C/F → N#C[C@]1(CO)COC(F)=N[C@@H]1F: 30.3 ± 0.9
- C#C/N=C\S.C#COC=C → C=COC1=CC(S)N=C=C1: 34.1 ± 0.7
- C#CC(=C=O)N1OO1.CC1=NC=NS1 → CC1=NC2C(=O)C(N3OO3)=C=CN2S1: 40.3 ± 1.0
- C#CCC(=C)O.CN1C=CC1=N → C=C(O)CC1=CNC2=CC1N2C: 44.9 ± 0.8
- C=C(C#N)CO.O=C(F)/N=C/F → OCC1=C=NC(F)(/N=C/F)OC1: 52.7 ± 0.8